Calculated reactions, lowest barriers found (electronic energies, gas phase; reactants and products apart; closed-shell steps only)

reactant: C=C/C(=N\O)C(C)C
product: C/C=C(\N=O)C(C)C
barrier: 1.64 ± 0.02 eV
reaction energy: 0.57 ± 0.02 eV

reactant: C=C/C(=N\O)C(C)C
product: C=C/C(=[NH+]\[O-])C(C)C
barrier: 2.48 ± 0.03 eV
reaction energy: 0.37 ± 0.02 eV

reactant: C=C/C(=N\O)C(C)C
product: C=CO.CC(C)C#N
barrier: 3.03 ± 0.09 eV
reaction energy: -0.89 ± 0.02 eV

reactant: C=C/C(=N\O)C(C)C
product: C=CC(N=O)C(C)C
barrier: 3.50 ± 0.02 eV
reaction energy: 0.82 ± 0.02 eV

reactant: C=C/C(=N\O)C(C)C
product: CC1CCC/C1=N\O
barrier: 4.51 ± 0.03 eV
reaction energy: -0.73 ± 0.02 eV


reactant: COO.COS(=O)(=O)OC
product: COOS(=O)(O)(OC)OC
barrier: 2.01 ± 0.03 eV
reaction energy: 1.77 ± 0.03 eV

reactant: COO.COS(=O)(=O)OC
product: C.COS(=O)(=O)OCOO
barrier: 3.84 ± 0.09 eV
reaction energy: -0.40 ± 0.03 eV

reactant: COO.COS(=O)(=O)OC
product: COS(=O)(OC)(OC)OO
barrier: 3.91 ± 0.03 eV
reaction energy: 2.48 ± 0.03 eV


reactant: C=[N+]=[N-].COS(=O)(=O)OCc1ccc(C(F)(F)F)cc1
product: COS(=O)(=O)OCC1=C[C@@H]2N=NC[C@]2(C(F)(F)F)C=C1
barrier: 1.01 ± 0.06 eV
reaction energy: -0.29 ± 0.06 eV

reactant: C=[N+]=[N-].COS(=O)(=O)OCc1ccc(C(F)(F)F)cc1
product: C=NNCOS(=O)(=O)OCc1ccc(C(F)(F)F)cc1
barrier: 2.60 ± 0.06 eV
reaction energy: -0.97 ± 0.06 eV


reactant: C[C@@H]1C2=C(F)[C@H]21.NCOC1C=C1
product: CC1=C2[C@H]1[C@]2(F)[C@H]1C[C@@H]1OCN
barrier: 0.63 ± 0.04 eV
reaction energy: -2.35 ± 0.04 eV

reactant: C[C@@H]1C2=C(F)[C@H]21.NCOC1C=C1
product: C[C@H]1C=C(F)[C@@H]1C1=C[C@H]1OCN
barrier: 0.77 ± 0.04 eV
reaction energy: -3.35 ± 0.04 eV

reactant: C[C@@H]1C2=C(F)[C@H]21.NCOC1C=C1
product: C[C@H]1C=C(F)[C@H]1C1(OCN)C=C1
barrier: 1.27 ± 0.04 eV
reaction energy: -3.26 ± 0.04 eV